Easiest reactions found, calculated (gas phase, electronic energies; relative to separate molecules; products apart, ions in contact; closed-shell steps only; from a machine-learned potential)

# CC(CN)C(=O)OO
* CC1CNC1=O.OO, Ea = 58.0 ± 0.6 kcal/mol, ΔE = 26.0 ± 0.6 kcal/mol
* C=CC(=O)OO.CN, Ea = 73.8 ± 0.6 kcal/mol, ΔE = 27.3 ± 0.6 kcal/mol
# C/C(Br)=C/N.N=CSN=C=O
* CC(Br)(C=N)/C(O)=N\SC=N, Ea = 28.6 ± 0.8 kcal/mol, ΔE = -4.7 ± 0.8 kcal/mol
* C[C@@](Br)(C=N)[C@@H](N)SN=C=O, Ea = 31.3 ± 0.8 kcal/mol, ΔE = -16.1 ± 0.8 kcal/mol
* C[C@@](Br)(C=N)[C@H](N)SN=C=O, Ea = 36.9 ± 0.8 kcal/mol, ΔE = -15.5 ± 0.8 kcal/mol
* CC(Br)(C=N)SC=N.N=C=O, Ea = 50.9 ± 2.1 kcal/mol, ΔE = -10.2 ± 0.8 kcal/mol
* CC(Br)(CN)/N=C\SN=C=O, Ea = 62.2 ± 0.8 kcal/mol, ΔE = -16.0 ± 0.8 kcal/mol
# C[C@@H]1C(=C(F)F)OC[C@H]1CBr
* Br.C=C1COC(=C(F)F)C1C, Ea = 61.9 ± 0.8 kcal/mol, ΔE = 22.2 ± 0.8 kcal/mol
* CC(=C=C(F)F)C(CO)CBr, Ea = 92.4 ± 0.8 kcal/mol, ΔE = 24.2 ± 0.8 kcal/mol
# C=CC(O)/C(C)=N/C(=C)C[SiH3]
* C=C[C@@H](O)[C@]1(C)CC(C[SiH3])=N1, Ea = 40.4 ± 0.8 kcal/mol, ΔE = 1.9 ± 0.8 kcal/mol
* C=CC(O)C(=C)/N=C(\C)C[SiH3], Ea = 42.2 ± 0.8 kcal/mol, ΔE = 2.3 ± 0.8 kcal/mol
* C[C@@]12N=C(C[SiH3])CC[C@H]1[C@@H]2O, Ea = 55.2 ± 0.8 kcal/mol, ΔE = 26.9 ± 0.8 kcal/mol
* C=C[C@@H](O)[C@H]1CN1C(=C)C[SiH3], Ea = 76.0 ± 2.2 kcal/mol, ΔE = 19.7 ± 0.8 kcal/mol
* C=C(C[SiH3])/N=C\C.C=CC=O, Ea = 98.3 ± 0.8 kcal/mol, ΔE = 18.4 ± 0.8 kcal/mol
# N#CCC(O)CF
* C=C=N.O=CCF, Ea = 53.4 ± 0.5 kcal/mol, ΔE = 44.3 ± 0.5 kcal/mol
* N#C/C=C/CF.O, Ea = 67.3 ± 0.5 kcal/mol, ΔE = 14.5 ± 0.5 kcal/mol
* N#C/C=C\CF.O, Ea = 68.6 ± 0.5 kcal/mol, ΔE = 15.3 ± 0.5 kcal/mol
* C=C(O)CC#N.F, Ea = 69.8 ± 0.5 kcal/mol, ΔE = 8.5 ± 0.5 kcal/mol
* C=C=N.O/C=C/F, Ea = 78.3 ± 0.5 kcal/mol, ΔE = 54.6 ± 0.5 kcal/mol
* N#CC/C=C\F.O, Ea = 78.4 ± 0.5 kcal/mol, ΔE = 15.2 ± 0.5 kcal/mol
* N#CC/C=C/F.O, Ea = 80.9 ± 0.5 kcal/mol, ΔE = 16.2 ± 0.5 kcal/mol
# NON/C(N)=C/CO
* N=C(N)C(CO)ON, Ea = 16.7 ± 2.1 kcal/mol, ΔE = -44.3 ± 0.6 kcal/mol
* C=CC(=N)NON.O, Ea = 36.1 ± 0.6 kcal/mol, ΔE = 6.2 ± 0.6 kcal/mol
# OC1(Br)CC=N1
* Br.O=C1CC=N1, Ea = 34.7 ± 0.4 kcal/mol, ΔE = 6.0 ± 0.5 kcal/mol
* C=C/N=C(/O)Br, Ea = 35.5 ± 0.4 kcal/mol, ΔE = -13.3 ± 0.4 kcal/mol
* OC1=NC(Br)C1, Ea = 35.6 ± 0.5 kcal/mol, ΔE = -9.7 ± 0.4 kcal/mol
* C=C/N=C(\O)Br, Ea = 41.1 ± 0.4 kcal/mol, ΔE = -8.1 ± 0.4 kcal/mol
* N=CCC(=O)Br, Ea = 53.4 ± 0.4 kcal/mol, ΔE = -22.6 ± 0.4 kcal/mol
* OC1CC(Br)=N1, Ea = 72.6 ± 0.4 kcal/mol, ΔE = -0.5 ± 0.4 kcal/mol
# [NH2+]=C/C=C/C[N+](=O)[O-]
* C=C=CC=[NH2+].O=[NH+][O-], Ea = 140.9 ± 0.7 kcal/mol, ΔE = 14.7 ± 0.6 kcal/mol
# NC(N)SCOO
* NC=[NH2+].OOC[S-], Ea = 23.2 ± 0.5 kcal/mol, ΔE = 7.3 ± 0.6 kcal/mol
* NC(N)SOCO, Ea = 45.4 ± 0.5 kcal/mol, ΔE = -50.3 ± 0.5 kcal/mol
* N=CN.OOCS, Ea = 54.1 ± 0.5 kcal/mol, ΔE = 9.1 ± 0.5 kcal/mol
# C/C(S)=C(/O)CO
* C[C@@H](S)[C@@]1(O)CO1, Ea = 62.3 ± 0.5 kcal/mol, ΔE = 8.9 ± 0.5 kcal/mol
* CC(S)C(=O)CO, Ea = 63.3 ± 0.5 kcal/mol, ΔE = -9.0 ± 0.5 kcal/mol
* C=C(O)C(=C)S.O, Ea = 72.2 ± 0.6 kcal/mol, ΔE = 13.2 ± 0.5 kcal/mol
# CCC(Cl)OC.N/C=C/C=N\O
* CC[C@@](Cl)(OC)[C@@H](N)C/C=N\O, Ea = 64.9 ± 0.8 kcal/mol, ΔE = -14.0 ± 0.8 kcal/mol
* CC[C@@](Cl)(OC)[C@@H](N)/C=C\NO, Ea = 70.3 ± 0.8 kcal/mol, ΔE = -3.8 ± 0.8 kcal/mol
* CC[C@@H](Cl)OC[C@H](N)/C=C\NO, Ea = 70.6 ± 0.9 kcal/mol, ΔE = -5.6 ± 0.8 kcal/mol
# C[C@@H]1C[C@@](C)(CN)O1
* C=CC.CC(=O)CN, Ea = 60.0 ± 0.6 kcal/mol, ΔE = 7.8 ± 0.6 kcal/mol
* C=C(C)CN.CC=O, Ea = 62.9 ± 0.6 kcal/mol, ΔE = 12.0 ± 0.6 kcal/mol
* C=C(CN)CC(C)O, Ea = 63.8 ± 0.6 kcal/mol, ΔE = -2.4 ± 0.6 kcal/mol
* C=CCC(C)(O)CN, Ea = 64.3 ± 0.6 kcal/mol, ΔE = -2.9 ± 0.6 kcal/mol
* C/C(=C/N)CC(C)O, Ea = 65.3 ± 0.6 kcal/mol, ΔE = -9.3 ± 0.6 kcal/mol